Easiest reactions found, calculated (electronic energies, gas phase; products apart; closed-shell steps only; ±2 kJ/mol)

# C[C@@H]1[C@H](C)[C@H]1N(C)C

| product | barrier (kJ/mol) | reaction energy (kJ/mol) |
|---|---|---|
| C=CC(C)CN(C)C | 284 | -13 |

---

# CN(C)C(=C=O)C=N

| product | barrier (kJ/mol) | reaction energy (kJ/mol) |
|---|---|---|
| CN(C)C1=CNC1=O | 68 | -2 |
| C=[N+](C)/C(C=N)=C/[O-] | 125 | 11 |
| C=NC.N=CC#CO | 284 | 185 |
| C[N-]C(=C=O)/C=[NH+]\C | 327 | 113 |

---

# C/C=C(\C)C(F)Cl

| product | barrier (kJ/mol) | reaction energy (kJ/mol) |
|---|---|---|
| C/C(=C\F)C(C)Cl | 191 | 1 |
| C=C/C(C)=C\F.Cl | 239 | 73 |
| C/C(=C\Cl)C(C)F | 257 | -3 |
| C=CC(=C)C(F)Cl.[H][H] | 301 | 159 |
| C=C/C(C)=C\Cl.F | 325 | 49 |